Computed reactions, easiest found (electronic energies, gas phase; reactants and products apart; closed-shell steps only)

Start: O=CC(Cl)CS
* O[C@H]1SC[C@H]1Cl, barrier 182 ± 2 kJ/mol   reaction energy 21 ± 2 kJ/mol
* O=CC(S)CCl, barrier 193 ± 2 kJ/mol   reaction energy 6 ± 2 kJ/mol
* C=S.O/C=C/Cl, barrier 194 ± 2 kJ/mol   reaction energy 160 ± 2 kJ/mol
* O/C=C(/Cl)CS, barrier 224 ± 2 kJ/mol   reaction energy 33 ± 2 kJ/mol
* Cl.O=C/C=C/S, barrier 270 ± 2 kJ/mol   reaction energy 53 ± 2 kJ/mol  (loss of hydrogen chloride)
* C=CCl.O=CS, barrier 285 ± 2 kJ/mol   reaction energy 83 ± 2 kJ/mol
* C=S.O=CCCl, barrier 364 ± 2 kJ/mol   reaction energy 124 ± 2 kJ/mol

* * *

Start: O=C=C=C1NNBO1
* O=C=CC1=NNBO1, barrier 168 ± 2 kJ/mol   reaction energy -111 ± 2 kJ/mol  ([1,3] hydrogen shift)
* N=C1OBNC1=C=O, barrier 293 ± 9 kJ/mol   reaction energy -122 ± 2 kJ/mol  ([1,3] shift of a group)
* O=C=C=C=NNBO, barrier 300 ± 2 kJ/mol   reaction energy 40 ± 2 kJ/mol

* * *

Start: C=C=C=O.C=NCC[SiH3]
* C=C=C([O-])[N+](=C)CC[SiH3], barrier 36 ± 3 kJ/mol   reaction energy -12 ± 3 kJ/mol  (addition)
* C=C1CN(CC[SiH3])C1=O, barrier 56 ± 3 kJ/mol   reaction energy -228 ± 3 kJ/mol  ([2+2] cycloaddition)
* O=C=CCC/N=C/C[SiH3], barrier 91 ± 3 kJ/mol   reaction energy -196 ± 3 kJ/mol  (addition)
* C=NCC[SiH2]C(C)=C=O, barrier 126 ± 3 kJ/mol   reaction energy -235 ± 3 kJ/mol  (addition)
* C=C=COC/N=C/C[SiH3], barrier 160 ± 3 kJ/mol   reaction energy -66 ± 3 kJ/mol  (addition)

* * *

Start: O[C@H]1OC[C@H](C=S)S[C@@H]1S
* O[C@H](C=S)OC[C@@H](S)C=S, barrier 199 ± 3 kJ/mol   reaction energy 83 ± 3 kJ/mol
* O=C[C@@H](S)S[C@@H](C=S)CO, barrier 203 ± 3 kJ/mol   reaction energy 32 ± 3 kJ/mol
* O[C@H]1OC/C(=C\S)S[C@@H]1S, barrier 237 ± 3 kJ/mol   reaction energy -9 ± 3 kJ/mol  ([1,3] hydrogen shift)
* C=S.O[C@H]1OC=CS[C@@H]1S, barrier 244 ± 3 kJ/mol   reaction energy 90 ± 3 kJ/mol
* O/C(=C\S)OCC(S)C=S, barrier 286 ± 9 kJ/mol   reaction energy 57 ± 3 kJ/mol
* O=COCC(C=S)SCS, barrier 344 ± 3 kJ/mol   reaction energy -20 ± 3 kJ/mol

* * *

Start: CC1CO/C(=C(\F)Cl)S1
* C=CCOC(=S)C(F)Cl, barrier 238 ± 3 kJ/mol   reaction energy 21 ± 3 kJ/mol

* * *

Start: CBCC(F)C#CC
* C=CC#CC.CBF, barrier 64 ± 2 kJ/mol   reaction energy -95 ± 2 kJ/mol
* CB/C(C)=C1\CC1F, barrier 111 ± 2 kJ/mol   reaction energy 27 ± 2 kJ/mol
* CB1CC(F)C=C1C, barrier 205 ± 2 kJ/mol   reaction energy -184 ± 2 kJ/mol
* CB/C=C/C#CC.F, barrier 209 ± 2 kJ/mol   reaction energy 23 ± 2 kJ/mol  (loss of hydrogen fluoride)
* C=C=C=CCBC.F, barrier 297 ± 3 kJ/mol   reaction energy 92 ± 2 kJ/mol  (loss of hydrogen fluoride)

* * *

Start: S=C=C(Cl)[C@H](Br)C[C@@H]1NCO1
* C=O.N=CCC(Br)C(Cl)=C=S, barrier 171 ± 3 kJ/mol   reaction energy 25 ± 3 kJ/mol  (retro-[2+2] cycloaddition)
* C=N.O=CCC(Br)C(Cl)=C=S, barrier 178 ± 3 kJ/mol   reaction energy 11 ± 3 kJ/mol  (retro-[2+2] cycloaddition)

* * *

Start: C=C(Br)CNN.Cc1n[nH][nH]n(N=S)o1
* Cc1nn(C(C)(Br)CNN)[nH]n(N=S)o1, barrier 218 ± 4 kJ/mol   reaction energy -88 ± 4 kJ/mol  (addition)

* * *

Start: CS[C@@H]1[C@H]2CC[C@@H]1NO2
* CSC1C2CCC1[NH+]2[O-], barrier 205 ± 9 kJ/mol   reaction energy 123 ± 3 kJ/mol  ([1,2] shift of a group)
* C[SH+][CH-]C1CCC=NO1, barrier 299 ± 3 kJ/mol   reaction energy 219 ± 3 kJ/mol
* CS[C@H]1C=CC[C@H]1ON, barrier 308 ± 3 kJ/mol   reaction energy 37 ± 3 kJ/mol
* CC[C@H]1ON=C[C@@H]1SC, barrier 320 ± 9 kJ/mol   reaction energy -23 ± 3 kJ/mol
* CCC1ONC=C1SC, barrier 431 ± 9 kJ/mol   reaction energy 41 ± 3 kJ/mol

* * *

Start: C=C(CC)C(=O)NC1CCS1
* C=C(CC)C(=O)/N=C/CCS, barrier 172 ± 3 kJ/mol   reaction energy 26 ± 3 kJ/mol
* C1=CSC1.C=C(CC)C(=N)O, barrier 262 ± 3 kJ/mol   reaction energy 144 ± 3 kJ/mol
* C=C(CC)C(=O)/N=C/SCC, barrier 403 ± 3 kJ/mol   reaction energy 8 ± 3 kJ/mol

* * *

Start: CC1=CN(C)BC1=S
* C/N=C/C(C)=C1\BS1, barrier 208 ± 2 kJ/mol   reaction energy 130 ± 2 kJ/mol  ([1,5] shift of a group)
* C=C1C=[N+](C)[BH-]=C1S, barrier 253 ± 9 kJ/mol   reaction energy 91 ± 2 kJ/mol  ([1,4] hydrogen shift)
* CC1[C]N(C)BC1=S, barrier 288 ± 2 kJ/mol   reaction energy 206 ± 2 kJ/mol  ([1,2] hydrogen shift)
* Cc1cn(C)bc1S, barrier 340 ± 9 kJ/mol   reaction energy 238 ± 9 kJ/mol  ([1,3] hydrogen shift)

* * *

Start: C=C(C#CF)C=O
* FC1=C=C2CC2O1, barrier 212 ± 2 kJ/mol   reaction energy 207 ± 2 kJ/mol
* FC#CC1=COC1, barrier 223 ± 2 kJ/mol   reaction energy 105 ± 2 kJ/mol  (ring closure (ring of 4))